Calculated reactions, lowest barriers found (electronic energies, gas phase; products apart, ions in contact; closed-shell steps only)

Start: C[C@@H]1O[C@H](N)CCC1=O

| product | reaction energy (kJ/mol) | barrier (kJ/mol) | kind |
|---|---|---|---|
| CC(O)C(=O)CCC=N | 44 ± 3 | 274 ± 3 |  |
| CC1OC=CCC1=O.N | 80 ± 3 | 307 ± 3 | loss of ammonia |
| C[C@@H]1O[C@H](N)CC=C1O | 36 ± 3 | 311 ± 3 | [1,3] hydrogen shift |
| CC[C@H]1NC(=O)[C@H](C)O1 | -37 ± 3 | 346 ± 3 |  |
| C=C[C@@H](N)O[C@@H](C)C=O | 120 ± 3 | 353 ± 3 |  |
| C[C@@H]1O[C@H](N)C[C@H]1C=O | 25 ± 3 | 354 ± 9 |  |
| CCC(=O)C(C)OC=N | 40 ± 3 | 414 ± 3 |  |

Start: CCC#CC(C)CF

| product | reaction energy (kJ/mol) | barrier (kJ/mol) | kind |
|---|---|---|---|
| C=C(C)C#CCC.F | 39 ± 2 | 263 ± 2 | loss of hydrogen fluoride |
| CC/C(F)=C1/CC1C | 16 ± 2 | 331 ± 2 |  |
| CCC#CCC(C)F | -14 ± 2 | 362 ± 2 |  |

Start: CSCC(OC(C)=O)C(=O)[O-]

| product | reaction energy (kJ/mol) | barrier (kJ/mol) | kind |
|---|---|---|---|
| C=C([O-])OC(CSC)C(=O)O | 63 ± 3 | 102 ± 3 | [1,6] hydrogen shift |
| C=COC(C)=O.C[S-].O=C=O | 114 ± 3 | 191 ± 3 |  |
| CSC/C(OC(C)=O)=C(/[O-])O | 99 ± 3 | 234 ± 3 | [1,3] hydrogen shift |
| COC(=O)C(C[S-])OC(C)=O | 82 ± 3 | 309 ± 3 | [1,5] shift of a group |
| CC(=O)OC1COC1=O.C[S-] | 168 ± 3 | 315 ± 4 |  |

Start: CS(=O)(=O)CC(C(=O)[O-])c1ccc(C(F)(F)F)cc1

| product | reaction energy (kJ/mol) | barrier (kJ/mol) | kind |
|---|---|---|---|
| CS(=O)([O-])=CC(C(=O)O)c1ccc(C(F)(F)F)cc1 | 94 ± 6 | 105 ± 6 | [1,4] hydrogen shift |
| CS(=O)[O-].O=C1OCC1c1ccc(C(F)(F)F)cc1 | 104 ± 6 | 186 ± 6 |  |
| CS(=O)(=O)C/C(=C(\[O-])O)c1ccc(C(F)(F)F)cc1 | 29 ± 6 | 193 ± 6 | [1,3] hydrogen shift |
| COC(=O)C(CS(=O)[O-])c1ccc(C(F)(F)F)cc1 | 75 ± 6 | 309 ± 6 | [1,5] shift of a group |

Start: C=COC[Si-]=[OH+]

| product | reaction energy (kJ/mol) | barrier (kJ/mol) | kind |
|---|---|---|---|
| CC1OC[Si-]=[O+]1 | -61 ± 2 | 175 ± 2 |  |
| C=COC.[O+]#[Si-] | 3 ± 2 | 242 ± 2 |  |
| C#C.OC[Si-]=[OH+] | 144 ± 2 | 348 ± 2 | loss of acetylene |

Start: CN=C=NC1(N=N)CC=C1C

| product | reaction energy (kJ/mol) | barrier (kJ/mol) | kind |
|---|---|---|---|
| CN=C=NC1=C(C)CC1.N#N | -230 ± 3 | 63 ± 3 | loss of nitrogen |
| C=C=CC/C(N=N)=N/C=N\C | 59 ± 3 | 259 ± 3 |  |